[3,3] sigmatropic shift, calculated reaction energy and barrier (gas phase, electronic energies; closed-shell steps only; machine-learned potential, ±0.03 eV)

(reaction energy, barrier; eV)
C=CC/C(=N/O)S(C)=O>>C=CCO[S+](C)/[C-]=N\O  +2.22  3.55
C=C=C([C@H](C)Cl)[C@@H](C)N=C>>C/C=N/CCC#CC(C)Cl  -0.13  1.38
C=C1C=COPC1=C=O>>C=C1C(=P)C(=O)C1C=O  +1.27  2.43
C=CC/C(C#N)=N/O>>C=CCN=C=C=NO  +2.23  2.78
CC(N)C(=C=S)OC#N>>CC(N)C#CSN=C=O  -0.45  0.91
C=C=C1COC(C)C1=C=S>>CC1C#CSCC#CCO1  +1.15  1.59